Easiest computed reactions found for C#CCC[Si](C)(C)Cl, by partner (gas phase, electronic energies; reactants and products apart; ±0.03 eV)

| partner | products | barrier (eV) | reaction energy (eV) |
|---|---|---|---|
| vinyl alcohol | C[Si](C)(Cl)CC/C=C/CC=O | 1.27 | -1.90 |
| hydrogen cyanide | C=NC=C=CC[Si](C)(C)Cl | 1.87 | -0.24 |
| dimethylborane | C=C(CC[Si](C)(C)Cl)B(C)C | 0.24 | -2.06 |
| isoprene | CC1=CCC=C(CC[Si](C)(C)Cl)C1 | 1.12 | -2.57 |
| formic acid | C=C(CC[Si](C)(C)Cl)OC=O | 1.31 | -1.17 |
| hydrogen fluoride | C#CCC[Si](C)(C)F.Cl | 1.25 | -0.37 |